Calculated reaction path (gas phase, no zero-point energy; from a machine-learned potential, ±0.02 eV)

CC#CCC(=O)CC(O)C=O → CC#CCC1=C[C@@H](O)[C@@H](O)O1

Start (Å)
C 2.61 0.99 0.14
O 3.89 0.94 -0.43
C 1.66 0.09 -0.64
C 0.34 -0.14 0.04
O 0.03 0.40 1.07
C -0.58 -1.13 -0.67
C 2.12 2.42 0.17
O 2.80 3.32 -0.28
C -1.92 -1.22 -0.11
C -3.03 -1.28 0.36
C -4.37 -1.35 0.93
H 2.64 0.65 1.18
H 4.13 1.85 -0.63
H 2.16 -0.87 -0.80
H 1.49 0.51 -1.64
H -0.62 -0.85 -1.73
H -0.09 -2.10 -0.65
H 1.13 2.60 0.60
H -4.85 -2.29 0.67
H -4.99 -0.53 0.56
H -4.33 -1.27 2.01

Saddle point (Å), 2.03 eV above the start
C 2.55 0.51 0.46
O 3.89 0.83 0.25
C 1.85 -0.20 -0.71
C 0.49 -0.13 -0.37
O 0.19 0.82 0.44
C -0.61 -0.93 -1.00
C 1.65 1.74 0.41
O 1.73 2.27 -0.77
C -1.87 -0.93 -0.26
C -2.91 -0.93 0.34
C -4.17 -0.92 1.07
H 2.48 -0.05 1.39
H 3.91 1.47 -0.47
H 2.27 -1.05 -1.23
H 1.82 1.05 -1.29
H -0.77 -0.51 -2.00
H -0.25 -1.95 -1.15
H 1.50 2.39 1.26
H -4.73 -1.84 0.89
H -4.79 -0.08 0.77
H -3.99 -0.84 2.14

Product (Å), +0.23 eV from the start
C 2.40 0.60 0.46
O 3.72 0.86 0.08
C 1.70 -0.52 -0.27
C 0.47 -0.12 -0.59
O 0.20 1.18 -0.22
C -0.65 -0.84 -1.25
C 1.43 1.77 0.17
O 1.97 2.50 -0.89
C -1.78 -1.06 -0.34
C -2.69 -1.26 0.42
C -3.80 -1.49 1.34
H 2.43 0.40 1.53
H 3.69 1.32 -0.76
H 2.12 -1.50 -0.43
H 1.34 3.17 -1.15
H -0.98 -0.25 -2.11
H -0.28 -1.79 -1.62
H 1.22 2.42 1.02
H -4.25 -2.47 1.16
H -4.57 -0.74 1.23
H -3.45 -1.47 2.37

Changing bonds at start, saddle and product (Å; atoms numbered as listed): C3–H15 1.09, 1.38, 3.81; O5–C7 3.04, 1.72, 1.42; O8–H15 3.39, 1.33, 0.96